Easiest reactions found, calculated (gas phase, no zero-point energy; products apart)

CSC(O)/C=C/NC(C)=O
* CC(=O)N/C=C/C=O.CS, activation energy 180 ± 3 kJ/mol, ΔE = +38 ± 3 kJ/mol  (loss of methanethiol)
* CSC(O)/C=C/N=C(\C)O, activation energy 194 ± 3 kJ/mol, ΔE = +50 ± 3 kJ/mol  ([1,3] hydrogen shift)
* C=S.CC(=O)NC/C=C/O, activation energy 195 ± 3 kJ/mol, ΔE = +121 ± 3 kJ/mol
* C=C(O)N/C=C/C(O)SC, activation energy 290 ± 3 kJ/mol, ΔE = +111 ± 3 kJ/mol  ([1,3] hydrogen shift)
* C=CNC(C)=O.CSC=O, activation energy 298 ± 3 kJ/mol, ΔE = +32 ± 3 kJ/mol
* CSC(O)C/C=N\C(C)=O, activation energy 350 ± 3 kJ/mol, ΔE = +22 ± 3 kJ/mol
* C.CSC(O)/C=C/N=C=O, activation energy 359 ± 3 kJ/mol, ΔE = +76 ± 3 kJ/mol  (loss of methane)


FC1=C2OCOC12
* C=O.O=C1C=C1F, activation energy 31 ± 2 kJ/mol, ΔE = -101 ± 2 kJ/mol  (retro-[4+2] cycloaddition)


CC(C=N)OCN1CO1
* CC(C=N)O/C=N/CO, activation energy 189 ± 9 kJ/mol, ΔE = -228 ± 3 kJ/mol
* CC(C=N)O/C=N\CO, activation energy 220 ± 9 kJ/mol, ΔE = -215 ± 3 kJ/mol
* C=O.C[C@H]1OC=N[C@H]1N, activation energy 266 ± 3 kJ/mol, ΔE = -216 ± 3 kJ/mol  (loss of formaldehyde)


CCC(CN)C(=O)F
* CCC1CNC1=O.F, activation energy 174 ± 2 kJ/mol, ΔE = +64 ± 2 kJ/mol  (loss of hydrogen fluoride)
* CC/C(CN)=C(/O)F, activation energy 216 ± 2 kJ/mol, ΔE = +76 ± 2 kJ/mol
* CC[C@H]1CN[C@]1(O)F, activation energy 232 ± 3 kJ/mol, ΔE = +81 ± 2 kJ/mol
* CCC(=C=O)CN.F, activation energy 238 ± 2 kJ/mol, ΔE = +137 ± 2 kJ/mol  (loss of hydrogen fluoride)
* C=C.NC/C=C(\O)F, activation energy 300 ± 2 kJ/mol, ΔE = +215 ± 2 kJ/mol  (loss of ethylene)
* CCC(F)CN.[C-]#[O+], activation energy 384 ± 2 kJ/mol, ΔE = +72 ± 2 kJ/mol  (loss of carbon monoxide)